Retro-[4+2] cycloaddition, calculated (gas phase, no zero-point energy; products apart; closed-shell steps only; ±0.6 kcal/mol)

barrier, reaction energy in kcal/mol
NCCC1=CCCCN1CBr>>C=C.C=C/C(CCN)=N/CBr  66.7  +46.3
ClC1CCC=C=N1>>C#C/N=C\Cl.C=C  50.4  +24.8
N#CC1N=CCCS1>>C=C/N=C\C#N.C=S  54.7  +44.0
O=C1O[C@@](S)(Cl)[C@H]2C=C12>>O=C(S)Cl.O=C=C1C=C1  44.1  +28.7
CC1=C[C@@H]2C[C@@]1(Cl)C=N2>>C#N.CC1=C(Cl)CC=C1  28.4  +4.0
N#CC1N=CCCS1>>C=C/N=C/C#N.C=S  53.2  +44.3